Calculated relative energies of isomers, kcal/mol (gas phase, electronic energies; best shapes found; machine-learned potential)

| isomer | energy |
|---|---|
| O=C1N[C@H]([N+](=O)[O-])[C@@H]1[C@@H]1CO1 | 0.0 |
| N=C[C@@H](C(=O)ON=O)[C@@H]1CO1 | 0.1 ± 0.8 |
| O=[N+](O)/C=N/C([O-])=C\C1CO1 | 47.3 ± 2.1 |

| isomer | energy |
|---|---|
| C[C@H]1C(=O)N[C@H]1Cl | 0.0 |
| CC(C=N)C(=O)Cl | 3.5 ± 0.5 |
| CC(=C=O)C(N)Cl | 13.5 ± 0.5 |
| CC1=C(O)NC1Cl | 30.5 ± 0.5 |

| isomer | energy |
|---|---|
| C=C(C)[C@H]1NC(=O)[C@H]1CN | 0.0 |
| C=C(C)[C@@H](N)[C@@H]1CNC1=O | 1.5 ± 0.7 |
| CC1=CN/C(=C/CN)OC1 | 13.5 ± 0.7 |
| C=C(C)[C@H]1N=C(O)[C@H]1CN | 16.3 ± 0.7 |
| C=C(C)/C=[NH+]\C([O-])=C\CN | 40.9 ± 0.7 |

| isomer | energy |
|---|---|
| CC(=O)C1OSC(=O)C1=S | 0.0 |
| CC12OC(=O)C(=S)C1S2=O | 1.3 ± 0.7 |
| C[C@]12OC(=O)C(=S)[C@H]1OS2 | 7.6 ± 0.7 |
| C=C1OC(=O)C(S)=COS1 | 13.8 ± 0.7 |

| isomer | energy |
|---|---|
| CC1=CC(C)NC(=O)C1 | 0.0 |
| C=CNC(=O)C=C(C)C | 17.9 ± 0.6 |
| C=C(C)[C@H]1C(=O)N[C@@H]1C | 22.1 ± 0.6 |
| C/C=N\C(=O)C=C(C)C | 24.7 ± 0.6 |
| C=C(C)C(=C=O)C(C)N | 35.8 ± 0.6 |
| C=C(C)[C@H]1C(O)=N[C@@H]1C | 37.5 ± 0.6 |

| isomer | energy |
|---|---|
| CC(C)=[N+]=C(C)CC(F)(F)F | 0.0 |
| CC(C)=[N+](C)/C=C\C(F)(F)F | 11.2 ± 0.8 |
| CC(C)(C)[N+]#CCC(F)(F)F | 11.5 ± 0.8 |
| CC(C)(C)[N+]#CC(F)(F)CF | 39.3 ± 0.8 |
| C=C=[N+](C(C)(C)C)C(F)(F)F | 40.1 ± 0.8 |